Substituent effects on [R]C(C)Br with acetaldehyde enolate (loss of bromide), calculated (gas phase, electronic energies; relative to the pair in contact; lowest routes found)

R = benzyl: C=C[O-].CC(Br)Cc1ccccc1 → C=CCc1ccccc1.C=CO.[Br-]

barrier, kJ/mol
C=C[O-].CC(Br)B(O)O → C=CB(O)O.C=CO.[Br-]: 64 ± 3
C=C[O-].CCBr → C=C.C=CO.[Br-]: 59 ± 2
C=C[O-].CC(Br)C=O → C=CC=O.C=CO.[Br-]: 57 ± 3
C=C[O-].COCC(C)Br → C=CCOC.C=CO.[Br-]: 77 ± 3
C=C[O-].CC(Br)Cc1ccccc1 → C=CCc1ccccc1.C=CO.[Br-]: 82 ± 4